Computed reactions, easiest found (electronic energies, gas phase; relative to separate molecules; products apart, ions in contact; closed-shell steps only; from a machine-learned potential)

# CC1(C)N=NS1.O=CC(O)O
  CC1(C)N=NS1.O.O=CC=O   barrier 40.6 ± 0.8 kcal/mol; reaction energy 13.6 ± 0.8 kcal/mol  (loss of water)
  CC(C)([S-])N=N.[O+]#CC(O)O   barrier 49.7 ± 2.1 kcal/mol; reaction energy 45.6 ± 2.1 kcal/mol

# C=C=C(F)C/C(C)=C/Cl
  C=C1[C@@H](Cl)[C@]2(C)C[C@]12F   barrier 34.5 ± 0.6 kcal/mol; reaction energy -1.5 ± 0.6 kcal/mol
  C#C[C@@]1(F)C[C@@]1(C)CCl   barrier 50.8 ± 0.7 kcal/mol; reaction energy 7.3 ± 0.6 kcal/mol
  C=C=C=C/C(C)=C/Cl.F   barrier 68.5 ± 0.6 kcal/mol; reaction energy 12.1 ± 0.7 kcal/mol  (loss of hydrogen fluoride)
  C=CC(=C)F.CC#CCl   barrier 69.3 ± 0.7 kcal/mol; reaction energy 25.4 ± 0.6 kcal/mol

# C=C(F)CCNOC
  C=C(F)CC=N.CO   barrier 59.4 ± 0.6 kcal/mol; reaction energy -19.4 ± 0.6 kcal/mol  (loss of methanol)
  C=C=CCNOC.F   barrier 75.2 ± 0.6 kcal/mol; reaction energy 27.2 ± 0.6 kcal/mol  (loss of hydrogen fluoride)
  C#CCCNOC.F   barrier 75.4 ± 0.6 kcal/mol; reaction energy 27.3 ± 0.6 kcal/mol  (loss of hydrogen fluoride)

# COC[C@@H](N)[C@@](C)(Cl)Br
  Br.C=C(Cl)C(N)COC   barrier 51.8 ± 0.6 kcal/mol; reaction energy 20.1 ± 0.7 kcal/mol  (loss of hydrogen bromide)
  Br.COC/C(N)=C(/C)Cl   barrier 56.7 ± 0.6 kcal/mol; reaction energy 15.1 ± 0.7 kcal/mol  (loss of hydrogen bromide)
  COC/C(N)=C(\C)Br.Cl   barrier 59.9 ± 0.7 kcal/mol; reaction energy 11.6 ± 0.6 kcal/mol  (loss of hydrogen chloride)
  CO/C=C/C(C)(Cl)Br.N   barrier 79.4 ± 0.6 kcal/mol; reaction energy 13.5 ± 0.6 kcal/mol  (loss of ammonia)
  CO[C@@H](N)C[C@@](C)(Cl)Br   barrier 88.7 ± 0.6 kcal/mol; reaction energy -2.6 ± 0.6 kcal/mol

# CC1C=N1.CPN1CC1N
  CPN1C[C@@H]1N[C@@H]1N[C@@H]1C   barrier 35.8 ± 0.7 kcal/mol; reaction energy -27.4 ± 0.7 kcal/mol  (addition)

# C=C1C(C)=C(F)C1C
  C=C=C(C)/C(F)=C/C   barrier 40.2 ± 0.6 kcal/mol; reaction energy 5.3 ± 0.6 kcal/mol  (ring opening)
  CC1=C(F)[C@@]2(C)C[C@@H]12   barrier 80.3 ± 2.1 kcal/mol; reaction energy 18.8 ± 0.6 kcal/mol
  CC1=C(C)C(F)=C1C   barrier 82.8 ± 0.6 kcal/mol; reaction energy 32.7 ± 0.6 kcal/mol  ([1,5] hydrogen shift)